Loss of water, calculated reaction energy and barrier (gas phase, electronic energies; products apart; closed-shell steps only; machine-learned potential)

(reaction energy, barrier; eV)
- C/C(N)=C(\S)C(C)O → C/C=C(/S)C(C)=N.O: +0.59 ± 0.02, 1.66 ± 0.03
- C=C1CNCC1(Cl)C(O)O → C=C1CNCC1(Cl)C=O.O: +0.48 ± 0.03, 1.99 ± 0.03
- CNC(O)(NO)OC → C/N=C(\NO)OC.O: +0.45 ± 0.02, 2.19 ± 0.03
- COCCC(CO)C(=O)O → C=C(CCOC)C(=O)O.O: +0.51 ± 0.02, 2.60 ± 0.02
- C[C@H](F)C(=O)[C@](N)(O)CF → CC(F)C(=O)C(=N)CF.O: +0.53 ± 0.03, 2.68 ± 0.03
- N[C@H](P)[C@@](N)(Cl)CSO → N[C@H](P)[C@@](N)(Cl)C=S.O: +0.23 ± 0.03, 2.75 ± 0.03
- O=C1C(=O)C(O)CC=C1Br → O.O=C1C=CC=C(Br)C1=O: +0.44 ± 0.03, 2.81 ± 0.03
- CC(C)CC(C#N)CO → C=C(C#N)CC(C)C.O: +0.46 ± 0.03, 2.82 ± 0.03
- C=C[C@H](CO)C[C@H]1CO1 → C=CC(=C)CC1CO1.O: +0.35 ± 0.02, 2.93 ± 0.02
- C=CCC([SiH3])CO → C=CCC(=C)[SiH3].O: +0.44 ± 0.02, 2.94 ± 0.02
- OCC(CO)CC(F)(F)F → C=C(CO)CC(F)(F)F.O: +0.50 ± 0.03, 3.00 ± 0.03
- OCCCOC(F)(F)F → C=CCOC(F)(F)F.O: +0.59 ± 0.03, 3.01 ± 0.03
- CCC(CO)CC(=O)O → C=C(CC)CC(=O)O.O: +0.50 ± 0.02, 3.10 ± 0.02
- OCCCC1CCC1 → C=CCC1CCC1.O: +0.49 ± 0.01, 3.10 ± 0.01
- CCC(CO)CCN → C=C(CC)CCN.O: +0.39 ± 0.02, 3.13 ± 0.02
- CSC(CO)Cc1ccc(Cl)cc1 → C=C(Cc1ccc(Cl)cc1)SC.O: +0.56 ± 0.04, 3.13 ± 0.04
- C=CCCC(CC)CO → C=CCCC(=C)CC.O: +0.40 ± 0.02, 3.14 ± 0.02
- CC(CO)CCO → C=CC(C)CO.O: +0.51 ± 0.01, 3.16 ± 0.01
- CC(=O)OCC(Br)CO → C=C(Br)COC(C)=O.O: +0.66 ± 0.03, 3.17 ± 0.03
- CC(=O)CC(C)CO → C=C(C)CC(C)=O.O: +0.51 ± 0.01, 3.22 ± 0.01
- CC[C@]1(OC)C[C@H]1O → CCC1(OC)C=C1.O: +1.51 ± 0.01, 3.26 ± 0.01
- OCC(Cl)Cc1ccc(C(F)(F)F)cc1 → C=C(Cl)Cc1ccc(C(F)(F)F)cc1.O: +0.59 ± 0.05, 3.28 ± 0.05
- OCC(F)CC(F)(F)F → C=C(F)CC(F)(F)F.O: +0.54 ± 0.03, 3.33 ± 0.03
- COC(CO)CN(C)C → C=C(CN(C)C)OC.O: +0.31 ± 0.03, 3.34 ± 0.03
- C/C([SiH3])=C/CO → C=C=C(C)[SiH3].O: +0.80 ± 0.02, 3.40 ± 0.02